Lowest calculated barriers found (electronic energies, gas phase; reactants and products apart; closed-shell steps only)

Reactant: C=C(CC)/N=C(/C)CN
Product: CC/C(C)=N/C(C)=C/N
Barrier: 151 ± 3 kJ/mol
Reaction energy: -19 ± 3 kJ/mol

Reactant: C=C(CC)/N=C(/C)CN
Product: CCC1=NC(C)(CN)C1
Barrier: 159 ± 3 kJ/mol
Reaction energy: -2 ± 3 kJ/mol

Reactant: C=C(CC)/N=C(/C)CN
Product: C=C.C=C=NC(C)CN
Barrier: 274 ± 3 kJ/mol
Reaction energy: 150 ± 3 kJ/mol

Reactant: C=C(CC)/N=C(/C)CN
Product: C=C(CC)NC1(C)CN1
Barrier: 282 ± 3 kJ/mol
Reaction energy: 51 ± 3 kJ/mol

Reactant: C=C(CC)/N=C(/C)CN
Product: C=C(CC)NC(=C)CN
Barrier: 283 ± 3 kJ/mol
Reaction energy: 6 ± 3 kJ/mol

Reactant: C=C(CC)/N=C(/C)CN
Product: C[C@@H]1C/C1=N/[C@@H](C)CN
Barrier: 303 ± 9 kJ/mol
Reaction energy: 87 ± 3 kJ/mol

Reactant: CB/C(F)=C1/CO1
Product: CBOCC#CF
Barrier: 153 ± 2 kJ/mol
Reaction energy: -72 ± 2 kJ/mol

Reactant: CB/C(F)=C1/CO1
Product: C=C1OB(C)C1F
Barrier: 214 ± 2 kJ/mol
Reaction energy: -222 ± 2 kJ/mol

Reactant: CB/C(F)=C1/CO1
Product: CB/C(F)=C/C=O
Barrier: 270 ± 9 kJ/mol
Reaction energy: -133 ± 2 kJ/mol

Reactant: C/C=C(/P)C(C)(P)/C=C(\C)O
Product: C=C(O)/C=C(C)/C(P)=C\C.P
Barrier: 221 ± 9 kJ/mol
Reaction energy: 68 ± 3 kJ/mol

Reactant: C/C=C(/P)C(C)(P)/C=C(\C)O
Product: CC[C@@]1(P)P[C@@]1(C)/C=C(\C)O
Barrier: 243 ± 9 kJ/mol
Reaction energy: -34 ± 3 kJ/mol

Reactant: C/C=C(/P)C(C)(P)/C=C(\C)O
Product: C/C=C(/P)C(C)(P)CC(C)=O
Barrier: 249 ± 3 kJ/mol
Reaction energy: -39 ± 3 kJ/mol

Reactant: C/C=C(/P)C(C)(P)/C=C(\C)O
Product: CC[C@@]1(P)[C@H](C(C)=O)[C@@]1(C)P
Barrier: 252 ± 3 kJ/mol
Reaction energy: -37 ± 3 kJ/mol

Reactant: C/C=C(\CC)CNS
Product: C/C=C(/C=N)CC.S
Barrier: 302 ± 3 kJ/mol
Reaction energy: -1 ± 2 kJ/mol

Reactant: C[C@@H]1C=C(Cl)[C@H]1S
Product: C/C=C/C(Cl)=C/S
Barrier: 125 ± 2 kJ/mol
Reaction energy: -47 ± 2 kJ/mol

Reactant: C[C@@H]1C=C(Cl)[C@H]1S
Product: C[C@@H]1C[C@@]2(Cl)S[C@@H]12
Barrier: 239 ± 2 kJ/mol
Reaction energy: -4 ± 2 kJ/mol

Reactant: C[C@@H]1C=C(Cl)[C@H]1S
Product: CC/C=C(/Cl)C=S
Barrier: 280 ± 2 kJ/mol
Reaction energy: -29 ± 2 kJ/mol

Reactant: C[C@@H]1C=C(Cl)[C@H]1S
Product: CC1=CC(Cl)=C1.S
Barrier: 309 ± 9 kJ/mol
Reaction energy: 229 ± 2 kJ/mol

Reactant: CCC(C)(N)CC#CP
Product: CCC(C)(N)CC1=CP1
Barrier: 242 ± 9 kJ/mol
Reaction energy: 20 ± 3 kJ/mol

Reactant: CCC(C)(N)CC#CP
Product: C/C=C(/C)N.C=C=CP
Barrier: 251 ± 3 kJ/mol
Reaction energy: 100 ± 3 kJ/mol

Reactant: CCC(C)(N)CC#CP
Product: C=C(N)CC.C=C=CP
Barrier: 251 ± 3 kJ/mol
Reaction energy: 105 ± 3 kJ/mol

Reactant: CCC(C)(N)CC#CP
Product: C[C@@]1(N)CC[C@@H](C#[PH2])C1
Barrier: 323 ± 3 kJ/mol
Reaction energy: 150 ± 3 kJ/mol

Reactant: CCC(C)(N)CC#CP
Product: CCC1(C)CC(P)=CN1
Barrier: 348 ± 3 kJ/mol
Reaction energy: -106 ± 3 kJ/mol

Reactant: CCC(C)(N)CC#CP
Product: C.CCC(=N)CC#CP
Barrier: 365 ± 9 kJ/mol
Reaction energy: 65 ± 3 kJ/mol

Reactant: CCC(C)(N)CC#CP
Product: CC.CC(=N)CC#CP
Barrier: 431 ± 3 kJ/mol
Reaction energy: 73 ± 3 kJ/mol

Reactant: CCC(C)(N)CC#CP
Product: CCC(CN)CC#CP
Barrier: 501 ± 3 kJ/mol
Reaction energy: 20 ± 3 kJ/mol

Reactant: C[C@@H]1[C@H](/C=C\N)[C@@]12NO2
Product: C/C=C\C=C/N.N=C=O
Barrier: 91 ± 9 kJ/mol
Reaction energy: -297 ± 3 kJ/mol

Reactant: C[C@@H]1[C@H](/C=C\N)[C@@]12NO2
Product: C=CC1(/C=C\CN)NO1
Barrier: 139 ± 3 kJ/mol
Reaction energy: -32 ± 3 kJ/mol

Reactant: C=CS/C=C\F.C[C@@H](Cl)[C@@H](O)F
Product: C=CS[C@@H](CF)O[C@@H](F)[C@@H](C)Cl
Barrier: 222 ± 4 kJ/mol
Reaction energy: -59 ± 4 kJ/mol

Reactant: C=C1SCC=C1P
Product: CC1=[S+]CC=C1[PH-]
Barrier: 209 ± 9 kJ/mol
Reaction energy: 135 ± 9 kJ/mol

Reactant: C=C1SCC=C1P
Product: C=C1SC[C@@H]2P[C@H]12
Barrier: 237 ± 9 kJ/mol
Reaction energy: 7 ± 2 kJ/mol

Reactant: C=C1SCC=C1P
Product: C=CC1(P)SC1=C
Barrier: 242 ± 9 kJ/mol
Reaction energy: 129 ± 2 kJ/mol

Reactant: C=C1SCC=C1P
Product: C=CC1(P)CC1=S
Barrier: 255 ± 2 kJ/mol
Reaction energy: 167 ± 2 kJ/mol

Reactant: C=C1SCC=C1P
Product: Cc1sccc1P
Barrier: 330 ± 2 kJ/mol
Reaction energy: -66 ± 2 kJ/mol

Reactant: C=C=C1COCN(C)O1
Product: C=CC(=O)COCN=C
Barrier: 115 ± 3 kJ/mol
Reaction energy: -200 ± 3 kJ/mol

Reactant: C=C=C1COCN(C)O1
Product: C=C1C(=O)COCN1C
Barrier: 134 ± 9 kJ/mol
Reaction energy: -269 ± 3 kJ/mol

Reactant: B[C@@H]1CS[C@@H](Br)C=C1N
Product: BC1=C(N)C=CSC1.Br
Barrier: 201 ± 3 kJ/mol
Reaction energy: 11 ± 3 kJ/mol

Reactant: B[C@@H]1CS[C@@H](Br)C=C1N
Product: B/C=C(N)/C=C\Br.C=S
Barrier: 206 ± 3 kJ/mol
Reaction energy: 158 ± 3 kJ/mol

Reactant: O/N=C1/CC2=C1C2=S
Product: O=NC1=CC(=C=S)C1
Barrier: 121 ± 2 kJ/mol
Reaction energy: -203 ± 9 kJ/mol

Reactant: O/N=C1/CC2=C1C2=S
Product: C=C1C(=S)C1=C=NO
Barrier: 166 ± 2 kJ/mol
Reaction energy: -113 ± 2 kJ/mol